Calculated reactions, lowest barriers found (electronic energies, gas phase; reactants and products apart; closed-shell steps only)

reaction, barrier, reaction energy (kcal/mol)
C=CC[C@H]1N[C@H]1B(O)O>>C=CCC(C=N)B(O)O  62 ± 1  -11 ± 1
C=CC[C@H]1N[C@H]1B(O)O>>C=CCC(=N)CB(O)O  66 ± 2  -22 ± 1
C=CC[C@H]1N[C@H]1B(O)O>>C=CC/C=N/CB(O)O  66 ± 1  -10 ± 1
C=CC[C@H]1N[C@H]1B(O)O>>OB1OCCC[C@H]2N[C@@H]12  76 ± 1  -4 ± 1
CC1=COSC1.OCOCS>>C[C@H]1CSO[C@@H]1SCOCO  39 ± 1  -20 ± 1
CC1=COSC1.OCOCS>>C[C@H]1CSO[C@@H]1OCOCS  51 ± 1  -21 ± 1
CC/N=C(/N)C(C)N>>CCNC(=N)C(C)N  45 ± 1  -4 ± 1
CC/N=C(/N)C(C)N>>C/C=N/C(N)=C/C.N  82 ± 2  16 ± 1
CC(C)=C(S)Cl>>CC(C)C(=S)Cl  50 ± 1  -4 ± 1
CC(C)=C(S)Cl>>CC(C)=C=S.Cl  50 ± 1  17 ± 1
CC(C)=C(S)Cl>>C=C(C)C(=S)Cl.[H][H]  55 ± 1  30 ± 1
c1csc([C@H]2N[C@@H]2C2CCC2)c1>>C(=[NH+]\[CH-]C1CCC1)/c1cccs1  37 ± 1  16 ± 1
c1csc([C@H]2N[C@@H]2C2CCC2)c1>>N=C(Cc1cccs1)C1CCC1  62 ± 2  -18 ± 1
c1csc([C@H]2N[C@@H]2C2CCC2)c1>>N=C(/C=C1\CC=CS1)C1CCC1  75 ± 2  -2 ± 1
c1csc([C@H]2N[C@@H]2C2CCC2)c1>>C=C(CC)[C@H]1N[C@@H]1c1cccs1  80 ± 2  -6 ± 1
c1csc([C@H]2N[C@@H]2C2CCC2)c1>>NC(C=C1CCC1)c1cccs1  86 ± 1  -7 ± 1
Cc1ccc([C@H]2N[C@@H]2P(C)C)cc1>>CP(C)[C@H]1N[C@@H]1C1=C[C@@H]2C[C@@H]2C=C1  91 ± 2  40 ± 1
C=NC(C)(C=O)OC#N>>C/C(C=O)=N\CN=C=O  16 ± 1  -30 ± 1
C=NC(C)(C=O)OC#N>>C/C(C=O)=N/CN=C=O  18 ± 1  -25 ± 1
C[C@H]1CC[C@]2(C)CCCN12>>C=C1CCCNC(C)CC1  65 ± 1  19 ± 1
C[C@H]1CC[C@]2(C)CCCN12>>C[C@@H]1CC/C=N\[C@@H](C)CC1  84 ± 2  11 ± 1
C[C@H]1CC[C@]2(C)CCCN12>>C/C1=N/CCCC(C)CC1  121 ± 2  7 ± 1
C[C@H]1CC[C@]2(C)CCCN12>>C[C@@H]1CN2CCC[C@@]2(C)C1  127 ± 1  2 ± 1